Computed reactions, easiest found (electronic energies, gas phase; closed-shell steps only; machine-learned potential)

product, barrier, reaction energy (kcal/mol)

**CC1CC=C(N(C)C)CS1**
C/C=C\C=C(/CS)N(C)C	76.5 ± 0.7	16.8 ± 0.7
CCC/C=C(\C=S)N(C)C	77.7 ± 2.1	18.7 ± 0.7